Loss of methylamine, calculated (electronic energies, gas phase; products apart; closed-shell steps only; machine-learned potential, ±0.03 eV)

barrier, reaction energy in eV
- C/C=N\C(F)ONC → C/C=N\C(=O)F.CN: 2.94, -1.67
- NCC(O)CCl → CN.O=CCCl: 4.40, 0.94
- CCNCC(C)(O)P(C)NC → C=PC(C)(O)CNCC.CN: 2.79, 1.46
- C/C=C(\O)[C@@H](O)[C@@H](N)OC → C/C=C(\O)C(O)C=O.CN: 2.93, 0.38
- C/C=C/C(Cl)N(C)NC → C=NC(Cl)/C=C/C.CN: 3.12, -0.01